Calculated reactions, lowest barriers found (electronic energies, gas phase; reactants and products apart; closed-shell steps only)

**CCC1C[SiH2]1.CNC1=P2(C)OC12**

| product | reaction energy (kcal/mol) | barrier (kcal/mol) |
|---|---|---|
| CCC(C)[SiH2]N(C)C1=P2(C)OC12 | -54.4 ± 0.8 | 21.2 ± 0.9 |

* * *

**OPC1(Cl)CCSCS1**

| product | reaction energy (kcal/mol) | barrier (kcal/mol) |
|---|---|---|
| Cl.O/P=C1\CCSCS1 | +9.0 ± 0.6 | 35.1 ± 0.6 |
| Cl.O/P=C1/CCSCS1 | +10.7 ± 0.6 | 39.3 ± 0.7 |
| O/P=C(/Cl)CCSCS | +15.6 ± 0.6 | 65.8 ± 2.1 |
| O[P-]C1(Cl)CCSC[SH+]1 | +57.1 ± 0.6 | 66.7 ± 0.7 |
| O/P=C(\Cl)CCSCS | +13.6 ± 0.6 | 68.9 ± 0.7 |
| ClC1CCSCS1.O=P | +26.1 ± 0.6 | 77.4 ± 0.6 |
| C=CC(Cl)(PO)SCS | +21.6 ± 0.6 | 79.8 ± 0.6 |

* * *

**C=COCC(=O)CCC**

| product | reaction energy (kcal/mol) | barrier (kcal/mol) |
|---|---|---|
| CC[C@H]1C(=O)CO[C@H]1C | -17.4 ± 0.4 | 64.8 ± 2.0 |
| CC/C=C1\COCCO1 | +6.1 ± 0.4 | 70.8 ± 0.4 |
| C=COC/C(O)=C/CC | +9.3 ± 0.4 | 73.5 ± 0.4 |
| C=COC=C=O.CCC | +38.9 ± 0.4 | 87.2 ± 0.4 |
| C=COC.CCC=C=O | +28.9 ± 0.4 | 90.5 ± 0.4 |

* * *

**CC1N=C=C(Br)N1**

| product | reaction energy (kcal/mol) | barrier (kcal/mol) |
|---|---|---|
| C/C=N\[C]C(=N)Br | -16.8 ± 0.5 | 12.4 ± 0.5 |